Calculated reactions (electronic energies, gas phase; relative to the pair in contact; machine-learned potential, ±0.6 kcal/mol)

# C=CCOC(=O)OC.[Cl-]
1. C=CCOC(=O)[O-].CCl; Ea = 21.5 kcal/mol
2. C=CCCl.COC(=O)[O-]; Ea = 23.0 kcal/mol

# COC(=O)OCBr.[Cl-]
1. COC(=O)OCCl.[Br-]; Ea = 11.2 kcal/mol
2. COC(=O)[O-].ClCBr; Ea = 30.3 kcal/mol
3. CCl.O=C([O-])OCBr; Ea = 59.3 kcal/mol